[1,3] shift of a group, calculated barrier and reaction energy (electronic energies, gas phase; closed-shell steps only; from a machine-learned potential)

barrier, reaction energy in eV
CC1=NN2OC1=C2F → CC1=NC12ON=C2F: 0.10 ± 0.09, -3.97 ± 0.09
CB(C)C(C)(N)C=N → CB(C)N/C=C(/C)N: 0.87 ± 0.02, -1.55 ± 0.02
C=C(N)N(Cl)C(=O)OC(C)=O → CC(=O)OC(=O)/N=C(\N)CCl: 1.57 ± 0.09, -1.97 ± 0.03
C/C=C(\NO)C(O)S → C[C@H](O)C(=N)[C@H](O)S: 1.88 ± 0.09, -1.75 ± 0.02
C=CC(N)(F)/C(Br)=C/C → C=C/C(N)=C(/Br)C(C)F: 1.91 ± 0.03, -0.11 ± 0.03
CC(C)=NCOCl → C=NC(C)(C)OCl: 2.16 ± 0.02, -0.04 ± 0.02
O=CC1(Cl)COC1 → ClC1=COCOC1: 2.50 ± 0.09, -0.46 ± 0.02
CCO/C=C(\[SiH3])CO → C=C([SiH3])C(O)OCC: 2.55 ± 0.02, -0.23 ± 0.02
CSCOC(=O)SC → COC(=S)OCSC: 3.04 ± 0.02, 0.73 ± 0.02
CCC/C(O)=C\OC → CCCC(C)(O)C=O: 3.27 ± 0.09, -0.97 ± 0.01